Lowest calculated barriers found (gas phase, no zero-point energy; reactants and products apart; closed-shell steps only; machine-learned potential)

Start: NOC(N)SN=O

| product | barrier (kcal/mol) | reaction energy (kcal/mol) |
|---|---|---|
| N=CON.O=NS | 27.7 ± 0.6 | +11.9 ± 0.5 |
| N=O.NOC(N)=S | 31.9 ± 0.5 | +6.6 ± 2.1 |
| NC=S.NON=O | 34.5 ± 0.5 | +9.8 ± 0.5 |
| NC1ONN(O)S1 | 54.2 ± 0.5 | +7.0 ± 0.5 |

Start: C#CC(F)N=C.C1SC2=NNC12

| product | barrier (kcal/mol) | reaction energy (kcal/mol) |
|---|---|---|
| C=NC(F)C(=C)N1NC2=C1SC2 | 43.9 ± 0.9 | -21.3 ± 0.8 |